Calculated relative energies of isomers, kcal/mol (gas phase, no zero-point energy; best shapes found; from a machine-learned potential, ±0.6 kcal/mol)

CC1=C(S)CC(F)=C1 < CC1=CC(F)=CC1S < CC1=CC(F)C=C1S
0.0, 1.6, 3.5